Lowest calculated barriers found (electronic energies, gas phase; products apart; closed-shell steps only)

Start: CO/C=C(/C)CCN

| product | barrier (kcal/mol) | reaction energy (kcal/mol) | kind |
|---|---|---|---|
| CO[C@H]1NCC[C@H]1C | 73.6 ± 0.6 | -14.6 ± 0.6 |  |
| COCC1(C)CCN1 | 78.3 ± 0.6 | 8.0 ± 0.6 |  |
| CC(C)(C=O)CCN | 78.7 ± 2.1 | -20.9 ± 0.6 | [1,3] shift of a group |
| C=N.COC=C(C)C | 101.0 ± 0.6 | 20.9 ± 0.6 |  |